Partners for C=C(C)NC(C)=O: lowest computed barriers found (electronic energies, gas phase; relative to separate molecules; closed-shell steps only; ±0.7 kcal/mol)

hydroxyborane: C=C(C)NC(C)OBO, barrier 14.8 kcal/mol, ΔE -39.7 kcal/mol
methyl azide: CC(=O)NC1(C)CN=NN1C, barrier 19.0 kcal/mol, ΔE -26.8 kcal/mol
water: C=C(C)NC(C)(O)O, barrier 41.9 kcal/mol, ΔE 3.3 kcal/mol
hydrogen cyanide: CC(=O)/N=C(\C)CC=N, barrier 26.9 kcal/mol, ΔE -5.1 kcal/mol
N,N-dimethylvinylamine: C=C(C)NC(=C)OCCN(C)C, barrier 59.1 kcal/mol, ΔE 14.8 kcal/mol